Calculated relative energies of isomers, kcal/mol (gas phase, electronic energies; best shapes found; from a machine-learned potential, ±0.7 kcal/mol)

isomer,energy
NC(CO)CC(=O)F,0.0
N[C@@H]1CO[C@](O)(F)C1,0.7
N[C@@H]1CO[C@@](O)(F)C1,1.0
NC(/C=C(\O)F)CO,17.4

isomer,energy
CCCOC(=O)/N=C/Cl,0.0
CC(C=O)/C(O)=N\CCl,4.9
CC(CO)C(=O)/N=C/Cl,5.5
C=CCO/C(O)=N/CCl,15.6
C[C@@H]1CO[C@@]1(O)/N=C/Cl,21.0

isomer,energy
N#CCC1CC(=O)NC1=O,0.0
N#CCC1CC(O)=NC1=O,15.4
N#CCCCC(=O)N=C=O,16.8
CC(CC#N)C(=O)N=C=O,17.2
N#CCC1CC(=O)N=C1O,17.3
N#CCC1CC(=N)OC1=O,18.6
N#CCC1C=C(O)NC1=O,23.1
N#CCC1=C(O)NC(=O)C1,25.1
N=C=CC1CC(=O)NC1=O,26.5
N#CCC(C=C=O)C(N)=O,31.8
N#CCC(=C=O)CC(N)=O,34.1
C=C(O)NC(=O)/C=C\C#N,43.1

isomer,energy
C=C1CC(CC=O)CS1,0.0
C#CSCC(C)CC=O,34.7
C[C@@H]1CS[C]C[C@@H]1C=O,43.8